Easiest reactions found, calculated (gas phase, electronic energies; from a machine-learned potential)

reaction, barrier, reaction energy (kcal/mol)
C=C1COCC(C)P1 -> C[C@@H]1COC[C@H]2CP21 | 54 ± 2 | -3 ± 1
C=C1COCC(C)P1 -> C=C(C)PC(C)C=O | 55 ± 1 | -2 ± 1
C=C1COCC(C)P1 -> C=CCOCC(C)=P | 56 ± 1 | +23 ± 1
C=C1COCC(C)P1 -> CC1=PC(C)COC1 | 77 ± 2 | -3 ± 1
C=C1COCC(C)P1 -> C=C(C)PC(=C)CO | 77 ± 1 | +13 ± 1